Isomers, calculated energies in eV (gas phase, electronic energies; best shapes found; from a machine-learned potential)

| isomer | energy |
|---|---|
| CC1(F)CC=CCC1 | 0.00 |
| C=C/C=C\C(C)(C)F | 0.91 ± 0.02 |
| C[C@@]1(F)C[C@@H]2CC[C@@H]21 | 1.33 ± 0.02 |

| isomer | energy |
|---|---|
| C/C(=C/O)OC(=S)Br | 0.00 |
| C[C@@]1(C=O)O[C@@]1(S)Br | 0.37 ± 0.02 |
| C=C(C=[OH+])OC([S-])Br | 2.24 ± 0.09 |

| isomer | energy |
|---|---|
| C/C=N\SC(=O)Cl | 0.00 |
| C/C(=N/S)C(=O)Cl | 0.15 ± 0.09 |
| CC1=NSOC1Cl | 0.33 ± 0.09 |
| CC(N=S)C(=O)Cl | 0.91 ± 0.09 |

| isomer | energy |
|---|---|
| N[C@@H]1C[C@@H](N=S)CO1 | 0.00 |
| N=CCC(CO)N=S | 0.51 ± 0.09 |
| S/N=C1\CCNOC1 | 0.75 ± 0.09 |
| S/N=C1/CCNOC1 | 0.80 ± 0.09 |
| S=NC1CCNOC1 | 1.55 ± 0.09 |
| SN1[C@@H]2CCNO[C@@H]21 | 1.72 ± 0.09 |
| [O-][NH+]1CCC(N=S)C1 | 2.31 ± 0.09 |

| isomer | energy |
|---|---|
| CC1(O)CCC(=O)S1 | 0.00 |
| CC(=O)CCC(=O)S | 0.30 ± 0.02 |
| CC1(O)CCC(=S)O1 | 0.32 ± 0.02 |
| CC(=O)CCC(O)=S | 0.39 ± 0.02 |
| C/C(O)=C/CC(=O)S | 0.67 ± 0.02 |
| CC1(O)CC=C(S)O1 | 0.95 ± 0.02 |
| CC1=CCC(O)(S)O1 | 0.96 ± 0.02 |
| CC(=O)C/C=C(\O)S | 0.97 ± 0.02 |
| C=C1CCC(O)(S)O1 | 1.00 ± 0.02 |

| isomer | energy |
|---|---|
| C[C@@H]1NN=C[C@H]1C(C)(C)F | 0.00 |
| C[C@@H]1N=NC[C@H]1C(C)(C)F | 0.10 ± 0.03 |
| C[C@@H]1N=[NH+][CH-][C@H]1C(C)(C)F | 1.01 ± 0.03 |
| C/C=[NH+]\[N-]/C=C\C(C)(C)F | 1.49 ± 0.03 |
| CC1[NH2+][N-]C=C1C(C)(C)F | 1.56 ± 0.03 |

| isomer | energy |
|---|---|
| CC(=O)OCC1NN1 | 0.00 |
| C[C@@]1(O)OC[C@H]2NN21 | 0.17 ± 0.02 |
| C=C(O)OCC1NN1 | 1.14 ± 0.02 |
| C=C(O)OC/C=[NH+]/[NH-] | 1.46 ± 0.02 |

| isomer | energy |
|---|---|
| C=NC1=CCCCS1 | 0.00 |
| SC1CCC=C=NC1 | 1.06 ± 0.02 |
| C=N[C]C1CCCS1 | 1.33 ± 0.02 |
| C=NC#CCCCS | 1.64 ± 0.02 |
| CN=C=C=CCCS | 1.78 ± 0.02 |
| CN=C=C1CC1CS | 1.90 ± 0.02 |

| isomer | energy |
|---|---|
| C=C(C)CCF | 0.00 |
| C=CC(C)CF | 0.06 ± 0.02 |
| CCC/C=C/F | 0.07 ± 0.02 |
| C[C@@H]1C[C@H]1CF | 0.27 ± 0.02 |

| isomer | energy |
|---|---|
| CC1(O)CCSC=N1 | 0.00 |
| CC1=NC(O)SCC1 | 0.26 ± 0.02 |
| CCS/C=N\C(C)=O | 0.29 ± 0.02 |
| CC(=O)CCSC=N | 0.33 ± 0.02 |
| C=CC(C)(O)NC=S | 0.57 ± 0.02 |
| C=CC(C)(O)/N=C\S | 1.10 ± 0.02 |